Loss of ethane, calculated barrier (gas phase, no zero-point energy; closed-shell steps only)

barrier in kcal/mol
C=C(NCCC)SC | C=NC(=C)SC.CC | 105 ± 1
CC[SiH2]/C(N)=C(\N)S | CC.N=C(S)C(N)=[SiH2] | 60 ± 1
CC[Si]1(C)CCCC1 | CC.C[Si@@]12CC[C@@H]1C2 | 106 ± 1
C=CC(N)(CC)C(C)C | C=CC(=N)C(C)C.CC | 101 ± 1
CC[C@@H]1C[C@@H](C)CC=N1 | CC.CC1C=CN=CC1 | 76 ± 1
CCC(C)NC#CCN | C/C=N\C#CCN.CC | 98 ± 1
CCCCC(S)CC | CC.CCCCC=S | 80 ± 1
CCOCOC | CC.COC=O | 98 ± 2
CC[C@@]1([C@H](N)CCl)CN1 | CC.NC(CCl)C1=NC1 | 106 ± 1
CC[Si](C)(CC)C(N)(Br)CCl | C/C=[Si](\C)C(N)(Br)CCl.CC | 100 ± 1
CCC(C)(O)CPN | CC.CC(=O)CPN | 89 ± 1
CCC(C)(C)CCCN | C=C(C)CCCN.CC | 112 ± 1